Calculated reactions, lowest barriers found (gas phase, electronic energies; products apart; closed-shell steps only; machine-learned potential)

From NC1=C([SiH3])CCC1F
- F.NC1=C([SiH3])CC=C1: barrier 2.43 ± 0.02 eV   energy change 0.46 ± 0.02 eV  (loss of hydrogen fluoride)
- N[C@@]1(F)[C@@H]2CC[C@@]21[SiH3]: barrier 2.78 ± 0.09 eV   energy change 1.37 ± 0.02 eV
- N=C1[C@@H](F)CC[C@@H]1[SiH3]: barrier 3.05 ± 0.02 eV   energy change 0.19 ± 0.02 eV  ([1,3] hydrogen shift)
- N=C1[C@H](F)CC[C@@H]1[SiH3]: barrier 3.11 ± 0.03 eV   energy change 0.19 ± 0.02 eV  ([1,3] hydrogen shift)
- N=C=C([SiH3])CCCF: barrier 4.67 ± 0.02 eV   energy change 1.07 ± 0.02 eV

From C=C(F)C(CO)C(C)C
- C/C(F)=C/C(C)C.C=O: barrier 1.86 ± 0.03 eV   energy change 0.84 ± 0.03 eV  (loss of formaldehyde)
- C/C(F)=C\CO.C=CC: barrier 2.80 ± 0.03 eV   energy change 1.06 ± 0.03 eV  (loss of propene)
- CC(C)[C@@H]1CO[C@]1(C)F: barrier 2.87 ± 0.03 eV   energy change -0.19 ± 0.03 eV
- C=C=C(CO)C(C)C.F: barrier 3.25 ± 0.03 eV   energy change 1.10 ± 0.03 eV  (loss of hydrogen fluoride)
- CC(C)[C@@H]1COC[C@@H]1F: barrier 3.80 ± 0.03 eV   energy change -0.32 ± 0.03 eV
- CC(C)[C@@H]1COC[C@H]1F: barrier 3.84 ± 0.03 eV   energy change -0.26 ± 0.03 eV
- C=C(F)CC(C)C.C=O: barrier 4.00 ± 0.03 eV   energy change 0.80 ± 0.03 eV  (loss of formaldehyde)
- C=C(F)CC(O)C(C)C: barrier 4.53 ± 0.03 eV   energy change -0.10 ± 0.03 eV